Addition: 10 computed examples (electronic energies, gas phase; relative to separate molecules; closed-shell steps only; from a machine-learned potential, ±0.7 kcal/mol)

barrier, reaction energy in kcal/mol
- C=[O+][O-].[SiH3]Cl → COO[SiH2]Cl: -4, -82
- C#[N+][O-].[SiH3][SiH2]Cl → C=NO[SiH]([SiH3])Cl: 17, -61
- C=CC(=C)C.CS[SiH2]Cl → C/C=C(/C)C[SiH](Cl)SC: 29, -33
- C=CN(C)C.C[SiH2]Cl → CN(C)CC[SiH](C)Cl: 38, -30
- C1=CCC=C1.Fc1ccc([SiH2]Cl)cc1 → Fc1ccc([SiH](Cl)C2CC=CC2)cc1: 41, -28
- CC(=O)[SiH2]Cl.c1cc[nH]c1 → C=C(OC1C=CNC1)[SiH2]Cl: 44, 14
- Oc1ccccc1.S[SiH2]Cl → OC1=C[C@@H]([Si@H](S)Cl)C=CC1: 45, -2
- Cl[SiH2]c1ccncc1.O=CO → O=COC1CC([SiH2]Cl)=CC=N1: 52, 13
- Cl[SiH2]c1ccncc1.NN → NNC1CN=CC=C1[SiH2]Cl: 62, 6
- CC(=O)O[SiH2]Cl.c1ccncc1 → O=C(CC1C=CCC=N1)O[SiH2]Cl: 71, 10